Lowest calculated barriers found (gas phase, no zero-point energy; reactants and products apart; closed-shell steps only; from a machine-learned potential)

Reactions of C#CCOC.FB(F)F
1. COC/C(=C/F)B(F)F; energy change 2.4 ± 0.6 kcal/mol, activation energy 34.6 ± 0.6 kcal/mol
2. COCC#CB(F)F.F; energy change 22.2 ± 0.6 kcal/mol, activation energy 48.2 ± 0.6 kcal/mol
3. C#CCOCB(F)F.F; energy change 33.8 ± 0.6 kcal/mol, activation energy 65.9 ± 0.6 kcal/mol
4. C#CCOCF.FBF; energy change 43.9 ± 0.6 kcal/mol, activation energy 68.6 ± 0.6 kcal/mol
Reactions of C=CC=C.COCS(C)(=O)=O
1. C=CC(C)OS(=C)(=O)COC; energy change 34.8 ± 0.8 kcal/mol, activation energy 67.6 ± 0.8 kcal/mol  (addition)
2. C=CC(=C)S(C)(=O)(O)COC; energy change 54.7 ± 0.8 kcal/mol, activation energy 87.9 ± 0.8 kcal/mol  (addition)
Reactions of Fc1ccc(COCC(F)F)cc1
1. F.F/C=C/OCc1ccc(F)cc1; energy change 21.4 ± 0.9 kcal/mol, activation energy 73.7 ± 0.9 kcal/mol  (loss of hydrogen fluoride)
Reactions of CCC(N)C(C)(C)Cl
1. C=C(C)C(N)CC.Cl; energy change 20.7 ± 0.6 kcal/mol, activation energy 46.0 ± 0.6 kcal/mol  (loss of hydrogen chloride)
2. C/C=C/C(C)(C)Cl.N; energy change 15.0 ± 0.6 kcal/mol, activation energy 78.8 ± 0.6 kcal/mol  (loss of ammonia)
3. CC.CC(C)(Cl)C=N; energy change 18.9 ± 0.6 kcal/mol, activation energy 84.8 ± 2.1 kcal/mol  (loss of ethane)
4. CC(C)Cl.CCC=N; energy change 19.7 ± 0.6 kcal/mol, activation energy 97.3 ± 0.6 kcal/mol
5. CCC(=N)C(C)(C)Cl.[H][H]; energy change 29.3 ± 0.6 kcal/mol, activation energy 102.3 ± 0.6 kcal/mol  (loss of hydrogen)